Calculated reactions, lowest barriers found (gas phase, no zero-point energy; products apart; closed-shell steps only)

Reactant: C#CC(O)(CS)ON
Product: C=C=C(O)ON.C=S
Barrier: 201 ± 2 kJ/mol
Reaction energy: 135 ± 2 kJ/mol

Reactant: C#CC(O)(CS)ON
Product: C#CC(=O)CS.NO
Barrier: 211 ± 2 kJ/mol
Reaction energy: 55 ± 2 kJ/mol

Reactant: C#CC(O)(CS)ON
Product: NOC1(O)C=CSC1
Barrier: 252 ± 2 kJ/mol
Reaction energy: -148 ± 2 kJ/mol

Reactant: C#CC(O)(CS)ON
Product: C#C.NOC(=O)CS
Barrier: 278 ± 3 kJ/mol
Reaction energy: 9 ± 2 kJ/mol

---

Reactant: CN(C)CSC#CF
Product: CN1CC2[C-](F)[S+]2C1
Barrier: 189 ± 9 kJ/mol
Reaction energy: 6 ± 2 kJ/mol

Reactant: CN(C)CSC#CF
Product: CN1CS/C(=C\F)C1
Barrier: 196 ± 9 kJ/mol
Reaction energy: -212 ± 2 kJ/mol

Reactant: CN(C)CSC#CF
Product: C=NC.CC(F)=C=S
Barrier: 323 ± 2 kJ/mol
Reaction energy: -38 ± 2 kJ/mol

---

Reactant: CO/C(=C(/F)C(C)F)N1CC1
Product: C=C/C(F)=C(\OC)N1CC1.F
Barrier: 235 ± 3 kJ/mol
Reaction energy: 46 ± 3 kJ/mol

Reactant: CO/C(=C(/F)C(C)F)N1CC1
Product: COCCN=C=C(F)C(C)F
Barrier: 264 ± 9 kJ/mol
Reaction energy: -3 ± 3 kJ/mol

Reactant: CO/C(=C(/F)C(C)F)N1CC1
Product: C[C@H](F)[C@](C)(F)C(=O)N1CC1
Barrier: 321 ± 3 kJ/mol
Reaction energy: -154 ± 3 kJ/mol

---

Reactant: C=C(C)C1=CN=CC1
Product: C=C(C)C1=CCN=C1
Barrier: 122 ± 2 kJ/mol
Reaction energy: -3 ± 2 kJ/mol

Reactant: C=C(C)C1=CN=CC1
Product: C=C(C)C1C=CN=C1
Barrier: 139 ± 2 kJ/mol
Reaction energy: 27 ± 2 kJ/mol

Reactant: C=C(C)C1=CN=CC1
Product: CC1=C2CC=NC2C1
Barrier: 216 ± 2 kJ/mol
Reaction energy: 111 ± 2 kJ/mol

Reactant: C=C(C)C1=CN=CC1
Product: CC(C)=C1C=CN=C1
Barrier: 297 ± 2 kJ/mol
Reaction energy: -11 ± 2 kJ/mol

Reactant: C=C(C)C1=CN=CC1
Product: C=C1CC12C=NCC2
Barrier: 350 ± 2 kJ/mol
Reaction energy: 112 ± 2 kJ/mol

Reactant: C=C(C)C1=CN=CC1
Product: CC1=C2C=NC(C1)C2
Barrier: 381 ± 3 kJ/mol
Reaction energy: 329 ± 9 kJ/mol